Calculated reaction path (gas phase, electronic energies; machine-learned potential, ±0.6 kcal/mol)

C=C(C/C=C\C)[SiH2]C → C=C[C@H]1C[C@]1(C)[SiH2]C

22
reactant, positions in Å
C 2.0 1.0 -0.4
C 1.3 0.1 0.2
C 0.8 -1.1 -0.6
C -0.6 -1.4 -0.5
C -1.6 -0.9 -1.3
C -1.2 0.0 -2.4
Si 0.9 0.2 2.0
C -0.8 1.0 2.3
H 2.4 1.9 0.2
H 2.3 1.0 -1.4
H 1.1 -1.0 -1.6
H 1.4 -2.0 -0.2
H -1.0 -2.0 0.4
H -2.6 -1.1 -1.1
H -0.8 1.0 -2.1
H -0.5 -0.4 -3.1
H -2.1 0.2 -3.0
H 0.9 -1.2 2.6
H 1.9 1.0 2.7
H -1.6 0.4 1.8
H -1.1 1.0 3.3
H -0.8 2.0 1.9

22
transition state, 38 kcal/mol above the reactant
C 1.1 1.0 -0.7
C 1.0 -0.1 0.1
C 1.0 -1.4 -0.6
C -0.5 -1.4 -0.5
C -1.3 -0.7 -1.3
C -0.9 0.2 -2.3
Si 0.7 0.0 1.9
C -0.8 1.0 2.3
H 1.0 2.0 -0.2
H 1.8 1.0 -1.6
H 1.4 -1.4 -1.6
H 1.5 -2.3 -0.1
H -0.8 -1.9 0.4
H -2.4 -0.6 -0.9
H -0.0 1.0 -1.5
H -0.1 -0.2 -2.9
H -1.7 0.7 -2.8
H 0.6 -1.4 2.5
H 1.9 0.7 2.5
H -1.7 0.4 1.9
H -0.9 1.1 3.4
H -0.8 1.9 1.8

22
product, 4 kcal/mol relative to the reactant
C 0.8 1.3 -0.6
C 0.6 -0.0 0.1
C 1.0 -1.3 -0.7
C -0.5 -1.0 -0.5
C -1.4 -0.6 -1.6
C -1.2 -0.6 -2.9
Si 0.8 -0.1 1.9
C -0.4 1.0 2.8
H 0.1 2.0 -0.2
H 1.8 1.7 -0.5
H 1.3 -1.1 -1.7
H 1.4 -2.1 -0.2
H -0.9 -1.6 0.3
H -2.4 -0.2 -1.2
H 0.6 1.2 -1.7
H -0.2 -1.0 -3.3
H -1.9 -0.3 -3.6
H 0.7 -1.5 2.3
H 2.2 0.4 2.2
H -1.4 0.6 2.6
H -0.3 0.9 3.9
H -0.3 2.0 2.5

Bond lengths, start to saddle to product (Å; atoms in order): C6–H15 1.09, 1.43, 2.82; C1–H15 3.34, 1.34, 1.09; C2–C4 2.51, 2.04, 1.53


CC/[N+](=C1/[BH2-]O1)C(C)Cl → BN(CC)C(C)Cl.[C-]#[O+] (loss of carbon monoxide)

20
reactant, positions in Å
B 1.7 -1.3 -1.6
C 0.8 -0.3 -0.9
O 1.2 0.3 -2.0
N 0.1 0.3 0.0
C -0.5 1.6 -0.2
C -1.9 1.6 -0.7
C -0.4 -0.5 1.2
C 0.7 -1.4 1.7
Cl -1.9 -1.4 0.9
H 2.8 -1.4 -1.3
H 1.2 -2.1 -2.3
H 0.2 2.1 -0.9
H -0.4 2.2 0.8
H -2.6 1.2 -0.0
H -1.9 1.1 -1.7
H -2.2 2.7 -0.9
H -0.7 0.3 1.9
H 0.3 -1.9 2.6
H 0.9 -2.2 1.0
H 1.6 -0.9 1.9

20
transition state, 21 kcal/mol above the reactant
B 1.5 -1.4 -1.3
C 0.4 -0.4 -1.7
O -0.1 0.2 -2.6
N 0.2 0.0 -0.3
C 0.1 1.5 -0.1
C -1.3 2.1 -0.4
C -0.6 -0.7 0.7
C 0.2 -1.5 1.7
Cl -1.7 -1.9 -0.1
H 2.6 -1.0 -1.4
H 1.3 -2.4 -0.7
H 0.9 1.9 -0.8
H 0.4 1.7 0.9
H -2.0 1.7 0.2
H -1.5 1.9 -1.5
H -1.2 3.2 -0.3
H -1.3 -0.0 1.2
H -0.5 -1.9 2.5
H 0.8 -2.3 1.3
H 0.9 -0.7 2.2

20
product, -19 kcal/mol relative to the reactant
B 1.5 -0.6 -0.6
C -0.4 -0.9 -3.3
O -1.4 -0.5 -3.7
N 0.5 0.0 0.2
C 0.4 1.5 0.2
C -0.9 2.0 -0.5
C -0.4 -0.6 1.0
C 0.1 -1.8 1.8
Cl -1.9 -1.3 0.0
H 2.2 0.1 -1.3
H 1.5 -1.8 -0.6
H 1.2 1.9 -0.3
H 0.4 1.9 1.2
H -1.8 1.6 -0.0
H -0.9 1.6 -1.6
H -0.9 3.1 -0.5
H -0.9 0.1 1.7
H -0.6 -2.2 2.4
H 0.5 -2.6 1.1
H 1.0 -1.5 2.4

Bond lengths, start to saddle to product (Å; atoms in order): B1–C2 1.53, 1.54, 3.27; B1–O3 1.69, 2.59, 4.22; C2–N4 1.32, 1.46, 3.71; B1–N4 2.81, 2.15, 1.40


C=CC/C([O-])=C\C(C)=O → CC(=O)C1C[CH-]CC1=O (ring closure (ring of 5))

18
reactant, positions in Å
C 2.0 2.3 -0.1
C 0.9 1.3 0.1
O -0.2 1.7 -0.5
C 1.1 0.2 0.8
C 0.2 -0.8 1.2
O 0.5 -1.8 1.9
C -1.3 -0.7 0.6
C -1.3 -1.1 -0.8
C -1.9 -2.2 -1.3
H 1.8 3.3 0.3
H 3.0 1.9 0.3
H 2.2 2.4 -1.2
H 2.1 0.0 1.2
H -1.9 -1.4 1.2
H -1.6 0.3 0.8
H -0.8 -0.4 -1.5
H -1.9 -2.4 -2.4
H -2.4 -2.9 -0.6

18
transition state, 47 kcal/mol above the reactant
C 2.2 1.1 -0.9
C 0.8 1.0 -0.3
O -0.0 1.9 -0.5
C 0.5 -0.2 0.5
C -0.6 -0.1 1.5
O -0.4 0.3 2.6
C -1.9 -0.7 1.0
C -1.8 -0.8 -0.5
C -0.5 -1.2 -0.8
H 2.8 1.8 -0.2
H 2.7 0.2 -1.0
H 2.1 1.6 -1.9
H 1.4 -0.7 0.8
H -2.0 -1.7 1.5
H -2.7 -0.1 1.4
H -2.1 0.2 -1.0
H -0.1 -1.0 -1.8
H -0.2 -2.2 -0.4

18
product, 44 kcal/mol relative to the reactant
C 2.4 1.0 -0.8
C 0.9 1.0 -0.4
O 0.3 2.0 -0.7
C 0.3 -0.2 0.3
C -0.7 0.1 1.4
O -0.7 1.0 2.2
C -1.9 -0.8 1.1
C -1.9 -0.8 -0.4
C -0.5 -1.0 -0.8
H 3.0 1.1 0.1
H 2.6 -0.0 -1.2
H 2.6 1.7 -1.5
H 1.2 -0.7 0.8
H -1.7 -1.8 1.5
H -2.8 -0.4 1.6
H -2.3 0.2 -0.8
H -0.2 -0.7 -1.8
H -0.2 -2.0 -0.7

Changing bonds at start, saddle and product (Å; atoms numbered as listed): C4–C9 4.39, 1.88, 1.60